Easiest reactions found, calculated (gas phase, no zero-point energy; reactants and products apart; closed-shell steps only)

# C[SiH2]OCC(C)N[SiH3]

| product | barrier (kcal/mol) | reaction energy (kcal/mol) |
|---|---|---|
| C[SiH2]O[SiH2]NC(C)C | 78 ± 1 | -50 ± 1 |
| C/C=C\O[SiH2]C.N[SiH3] | 80 ± 1 | +16 ± 1 |
| C=CCO[SiH2]C.N[SiH3] | 82 ± 1 | +21 ± 1 |
| C[SiH2]OCC(C)=N.[SiH4] | 83 ± 1 | +35 ± 1 |
| CCCO[SiH](C)N[SiH3] | 86 ± 1 | -34 ± 1 |

# C=NC(C)(S)Br

| product | barrier (kcal/mol) | reaction energy (kcal/mol) |
|---|---|---|
| Br.C=NC(C)=S | 23 ± 1 | +11 ± 1 |
| Br.C=NC(=C)S | 29 ± 1 | +19 ± 1 |
| C=NC(C)SBr | 49 ± 1 | -1 ± 1 |
| CN1SC1(C)Br | 63 ± 2 | +14 ± 1 |

# PC1C=N1.SC1N2ON12

| product | barrier (kcal/mol) | reaction energy (kcal/mol) |
|---|---|---|
| P[C@H]1N[C@@H]1SC1N2ON12 | 29 ± 1 | -31 ± 1 |

# C/C(P)=C/N.CCON=C=O

| product | barrier (kcal/mol) | reaction energy (kcal/mol) |
|---|---|---|
| CCO/N=C(/O)N/C=C(/C)P | 25 ± 1 | -22 ± 1 |
| C=C(P)C(N)N(C=O)OCC | 43 ± 1 | -15 ± 1 |

# C=C(C=O)NC.CC#CC(N)O

| product | barrier (kcal/mol) | reaction energy (kcal/mol) |
|---|---|---|
| CNC1=COC(C(N)O)=C(C)C1 | 37 ± 1 | -39 ± 1 |
| C=C(NC)[C@H](O)O[C@@H](N)C#CC | 39 ± 1 | -7 ± 1 |
| C=C=C(OCC(=C)NC)C(N)O | 53 ± 1 | 0 ± 1 |
| CC#C[C@H](N)OC[C@@H](C=O)NC | 80 ± 1 | -4 ± 1 |

# CC1(CNN)OCO1

| product | barrier (kcal/mol) | reaction energy (kcal/mol) |
|---|---|---|
| C=O.CC(=O)CNN | 43 ± 1 | -3 ± 1 |